Lowest calculated barriers found (gas phase, electronic energies; closed-shell steps only; ±0.8 kcal/mol)

reactant: CSC1NC=C(NO)CN1C
product: CSC1NC/C(=N/O)CN1C
barrier: 59 kcal/mol
reaction energy: -13 kcal/mol

reactant: CSC1NC=C(NO)CN1C
product: CS[C@@H]1[NH+]=C[C@H](N[O-])CN1C
barrier: 69 kcal/mol
reaction energy: +33 kcal/mol

reactant: CSC1NC=C(NO)CN1C
product: CS/C=N/CC(C)(C=N)NO
barrier: 80 kcal/mol
reaction energy: -4 kcal/mol